Calculated relative energies of isomers, kcal/mol (gas phase, no zero-point energy; best shapes found)

| isomer | energy |
|---|---|
| C#CCc1ccnc(S(C)(=O)=O)n1 | 0.0 |
| C#C/C=C1\CC=NC(S(C)(=O)=O)=N1 | 23.6 ± 0.9 |
| C#CCc1ccnc(S(=C)(=O)O)n1 | 43.8 ± 0.9 |

| isomer | energy |
|---|---|
| CC#Cc1ccncn1 | 0.0 |
| C=C=C=C1C=CN=CN1 | 24.2 ± 0.6 |
| C=C=C1C2=NC=NCC12 | 72.8 ± 0.6 |

| isomer | energy |
|---|---|
| C=Cc1ccnc(C(F)F)n1 | 0.0 |
| C=CC1=CC=NC(=C(F)F)N1 | 31.8 ± 0.8 |
| C=CC1=N/C(=C\F)N=CC1F | 35.0 ± 0.8 |

| isomer | energy |
|---|---|
| CCC1=NNCS1 | 0.0 |
| C=[NH+]/N=C(\[S-])CC | 15.6 ± 0.5 |
| CCC(=S)N1CN1 | 30.7 ± 0.5 |

| isomer | energy |
|---|---|
| CC=C=NC(C)/C=N/O | 0.0 |
| CCC1=NC1(C)/C=N\O | 4.4 ± 0.7 |
| CC=C=N/C(C)=C/NO | 9.8 ± 0.7 |
| CC=C=[N+]=C(C)CN[O-] | 38.2 ± 0.7 |

| isomer | energy |
|---|---|
| Cc1ccnc(ON=O)n1 | 0.0 |
| Cc1ccnc([N+](=O)[O-])n1 | 7.3 ± 0.7 |
| C=C1C=CN=C([N+](=O)O)[N-]1 | 54.9 ± 2.2 |
| CC1=CC(ON=O)N=C=N1 | 60.6 ± 0.7 |
| CC1(ON=O)C=CN=C=N1 | 62.0 ± 0.7 |

| isomer | energy |
|---|---|
| COc1nccc(CC#N)n1 | 0.0 |
| COC1=NC=C/C(=C\C#N)N1 | 8.1 ± 0.8 |
| COC1=NC=C=C(CC#N)N1 | 56.5 ± 0.8 |

| isomer | energy |
|---|---|
| Nc1ccnc(-c2ccncc2)n1 | 0.0 |
| N=c1ccnc(-c2ccncc2)[nH]1 | 14.3 ± 0.9 |
| N=C1CC=NC(c2ccncc2)=N1 | 30.3 ± 0.9 |

| isomer | energy |
|---|---|
| C=CC(=N)N(C)S | 0.0 |
| C=C/C(N)=[N+](/C)[S-] | 0.8 ± 0.5 |
| C=C=C(N)N(C)S | 24.2 ± 0.5 |

| isomer | energy |
|---|---|
| CC1=C(C(=O)F)CCC1 | 0.0 |
| CC1(F)CCCC1=C=O | 19.8 ± 0.6 |
| C=C(F)CCCC=C=O | 40.6 ± 0.6 |
| O=C1C[C@]2(F)CCC[C@@H]12 | 41.1 ± 0.6 |
| C=C(F)CCCC#CO | 69.8 ± 0.6 |